Computed reactions, easiest found (electronic energies, gas phase; closed-shell steps only; from a machine-learned potential, ±0.6 kcal/mol)

# C=C/C(=C\[SiH2]C)NN
  C[SiH2]C1CC=C1NN   activation energy 45.2 kcal/mol   ΔE 10.3 kcal/mol
  C[SiH2][CH-]C1=CC[NH2+]N1   activation energy 52.1 kcal/mol   ΔE 46.4 kcal/mol
  C[SiH]1CC=C(NN)C1   activation energy 64.3 kcal/mol   ΔE -22.3 kcal/mol